Calculated reaction energies (gas phase, electronic energies; reactants and products apart; closed-shell steps only)

**C=CC1CC=C1[SiH3]**

| product | reaction energy (kcal/mol) | kind |
|---|---|---|
| C=C/C=C(\[SiH3])C=C | -12.3 ± 0.5 | ring opening |
| C/C=C\CC=C=[SiH2] | 19.8 ± 0.5 |  |
| C[C@H]1[C@H]2C=C[C@@]12[SiH3] | 15.0 ± 0.5 |  |
| [SiH3][C@]12C=C[C@H]1CC2 | 6.6 ± 0.5 |  |
| C#C.[SiH3]C1=CCC1 | 40.1 ± 0.5 | loss of acetylene |

**C=C1CC(F)CC1(C)C**

| product | reaction energy (kcal/mol) | kind |
|---|---|---|
| C=C1C=CCC1(C)C.F | 9.4 ± 0.6 | loss of hydrogen fluoride |
| C=C1CC=CC1(C)C.F | 13.8 ± 0.6 | loss of hydrogen fluoride |
| C=C1CCC(F)C1(C)C | 0.0 ± 0.6 |  |
| C[C@]12C[C@H](F)C[C@@]1(C)C2 | 8.8 ± 0.6 |  |
| C=C(C)C(C)(C)/C=C/F | 20.7 ± 0.6 |  |

**NC1=[C-][NH+]=NC1=O.NC1C=C1CBr**

| product | reaction energy (kcal/mol) | kind |
|---|---|---|
| NC(=C=NN=C=O)[C@H]1[C@H](N)[C@@H]1CBr | -73.5 ± 0.9 |  |

**C[C@]1(Cl)C[C@@H](Br)CN1**

| product | reaction energy (kcal/mol) | kind |
|---|---|---|
| CC1=NCC(Br)C1.Cl | 11.1 ± 0.6 | loss of hydrogen chloride |
| Br.CC1(Cl)CC=CN1 | 17.1 ± 0.6 | loss of hydrogen bromide |
| C[C@@H]1NC[C@H](Br)[C@@H]1Cl | 7.9 ± 0.6 |  |
| C=C1CC(Br)CN1.Cl | 20.1 ± 0.6 | loss of hydrogen chloride |
| C=C(Cl)CC(Br)CN | 18.3 ± 0.6 |  |

**C/C=C/C(OC(C)(C)C)=[O+]/C**

| product | reaction energy (kcal/mol) | kind |
|---|---|---|
| C/C=C/C(OCC(C)C)=[O+]/C | 4.3 ± 0.4 |  |
| C/[O+]=C1/CC(C)CC(C)(C)O1 | -20.1 ± 0.4 |  |

**O[C@H]1N[C@H]2CN12**

| product | reaction energy (kcal/mol) | kind |
|---|---|---|
| N=CC/N=C\O | -35.5 ± 0.4 |  |
| N=CC/N=C/O | -34.9 ± 0.4 |  |
| NC1CN1C=O | -26.3 ± 0.4 |  |
| C1=NC1.N=CO | 7.4 ± 0.4 | retro-[2+2] cycloaddition |
| O=CNC1CN1 | -31.6 ± 0.4 |  |

**C[C@H]1CS[C@](N)(C=O)S1**

| product | reaction energy (kcal/mol) | kind |
|---|---|---|
| C[C@H]1CS[C@@H]2O[C@]2(N)S1 | 20.5 ± 0.6 |  |
| C[C@H]1CS[C@]2(N)O[C@@H]2S1 | 20.8 ± 0.6 |  |
| CC(S)CSC(=N)C=O | 12.5 ± 0.6 |  |
| CC(S)CS[C]N.[C-]#[O+] | 40.3 ± 0.6 | loss of carbon monoxide |
| C/C=C\SC(N)(S)C=O | 19.8 ± 0.6 |  |

**C#CCC#N.N#CC(=S)SN**

| product | reaction energy (kcal/mol) | kind |
|---|---|---|
| N#CCC1=CSC(SN)=C=N1 | -6.2 ± 0.8 | [4+2] cycloaddition |
| N#CCC1=CN=C=C(SN)S1 | -3.9 ± 0.8 | [4+2] cycloaddition |
| C#CC=C=NC(=N)C(=S)SN | 10.3 ± 0.8 | addition |
| C#CC=C=NSC(C#N)SN | 17.0 ± 0.8 | addition |
| C#CCC(=N)NSC(=S)C#N | -11.9 ± 0.8 | addition |

**ClC1CC12C=C2.NC=C=O**

| product | reaction energy (kcal/mol) | kind |
|---|---|---|
| N=CC(=O)[C@H]1C[C@]12C[C@@H]2Cl | -67.4 ± 0.7 | addition |
| N[C@H]1C(=O)[C@H](Cl)CC2=C[C@H]21 | -64.8 ± 0.7 |  |

**C[C@H]1C[C@@](C)(C[SiH3])OP1C**

| product | reaction energy (kcal/mol) | kind |
|---|---|---|
| C=C(C)CC(C)P(C)O[SiH3] | -11.3 ± 0.7 |  |
| C=C(C[SiH3])CC(C)P(C)O | 13.2 ± 0.7 |  |
| C/C(=C\[SiH3])CC(C)P(C)O | 10.7 ± 0.7 |  |

**CC1CPCN=C1N**

| product | reaction energy (kcal/mol) | kind |
|---|---|---|
| CC1CPCNC1=N | 2.1 ± 0.6 | [1,3] hydrogen shift |
| C.NC1=CCPC=N1 | 25.2 ± 0.6 | loss of methane |
| C=N[C@H](N)[C@@H](C)C=P | 34.0 ± 0.6 |  |
| CCCPCN=C=N | 20.8 ± 0.6 |  |

**CC(CF)C1=COO1**

| product | reaction energy (kcal/mol) | kind |
|---|---|---|
| CC(CF)C(=O)C=O | -84.3 ± 0.6 | ring opening |